Calculated relative energies of isomers, kcal/mol (gas phase, no zero-point energy; best shapes found; from a machine-learned potential)

C=C[C@H](C)[C@@H](O)C(=O)COC(F)(F)F < O=C(COC(F)(F)F)C(O)C1CCC1 < O/C(=C/OC(F)(F)F)C(O)C1CCC1
0.0, 3.6 ± 1.0, 13.6 ± 1.0

S=C=C1CC=NCCC1 < S=C=C1C[CH-][NH+]=CCC1 < S=C=C1CC[C@H]2N[C@@H]2C1
0.0, 29.6 ± 0.6, 40.7 ± 0.6

CC#COC1=CC(F)N=N1 < CC#COC1N=N/C1=C/F < CC#COC1=NN2[C@@H](F)[C@@H]12 < CC#COC1=N/[N+](=C\F)[CH-]1
0.0, 27.6 ± 0.7, 36.5 ± 0.7, 54.9 ± 0.8

CC#CCC(=O)CC < C/C=C1\CC2(CC2)O1 < CC#CCC1(O)CC1
0.0, 19.6 ± 0.3, 20.8 ± 0.3

Cc1cc(C)c(C#N)[nH]1 < CC1=NC(C#N)=C(C)C1 < CC1=CC(C)N=C1C#N < CC1=C(C#N)N=CC1C
0.0, 14.5 ± 0.6, 18.5 ± 0.6, 19.7 ± 0.6

CC1=C[C@]2(F)O[C@H]1OC2=O < C[C@@]12C=C(F)C(=O)O[C@@H]1O2 < C=C1[C@@H]2O[C@]3(O)[C@H]1[C@]3(F)O2
0.0, 5.9 ± 0.7, 37.7 ± 0.7